Addition, calculated barrier (gas phase, electronic energies; relative to separate molecules; closed-shell steps only; from a machine-learned potential, ±0.8 kcal/mol)

barrier in kcal/mol
N/C(F)=C/C=S.SC1CCCS1>>N[C@](F)(/C=C\S)[C@]1(S)CCCS1  44
C/C(C=N)=C\F.C/N=C/CN=O>>C=N[C@H](CN=O)[C@@H](N)/C(C)=C/F  33
C=C(Br)C(N)=O.CN1OC(=O)N1Cl>>C=C(Br)C(=N)OC1(O)ON(C)N1Cl  50
C/C=C(/F)N=O.C=C=NNSC>>C=C(/N=[NH+]\SC)C(C)/C(F)=N/[O-]  13
C/C=C(\N)[SiH3].CSNCS>>CSNCS[C@H](C)[C@@H](N)[SiH3]  54
CC(=O)CBO.FC1(Cl)CN=N1>>C/C(=C/BO)ON1CC(F)(Cl)N1  38
CC#CCSC.S=C1CCNC1>>CSC=C=C(C)SC1CCNC1  25
C=C=CC(C)=S.CB1C(F)=C1F>>C#C[C@H](C(C)=S)[C@@]1(F)B(C)[C@@H]1F  49
C=CC(=S)CN.CCOC1SS1>>CCOC1(C/C=C(\S)CN)SS1  43
CC(C)=NC=N.CCC(=S)CP>>CCC(=S)CPN(C=N)C(C)C  56
BC1=COC1.C=C(Cl)C(F)=S>>F/C(S)=C(\Cl)CBC1=COC1  19
C1=CC2N=C2C1.C=C=NCC>>C=C(/N=C/C)[C@H]1CC2=N[C@@H]2C1  28
N#C/C=C1/CP1.OC/C(Br)=N/P>>N=C(/C=C1/CP1)P/N=C(\Br)CO  76
BC#CCC.CC1=NOC1O>>CCC#CBN1O[C@H](O)[C@H]1C  2
C/C=N/C(=O)F.C1=NSNC1>>C/C=N/C(O)(F)N1CC=NS1  32